Computed reactions, easiest found (electronic energies, gas phase; products in contact)

{
 "reactant": "CC(O)([OH2+])CC(F)(F)F",
 "reactions_kj_mol": [
  {
   "product": "CC(=[OH+])CC(F)(F)F.O",
   "barrier": 99,
   "reaction_energy": -18,
   "error": 3,
   "type": "loss of water"
  }
 ]
}
{
 "reactant": "COC(=O)CC(C)(O)[OH2+]",
 "reactions_kj_mol": [
  {
   "product": "COC(=O)CC(C)=[OH+].O",
   "barrier": 7,
   "reaction_energy": -24,
   "error": 2,
   "type": "dissociation"
  },
  {
   "product": "C[OH+]C(=O)CC(C)(O)O",
   "barrier": 10,
   "reaction_energy": 8,
   "error": 2,
   "type": "[1,5] hydrogen shift"
  }
 ]
}
{
 "reactant": "CC(O)([OH2+])Cc1ccc(F)cc1",
 "reactions_kj_mol": [
  {
   "product": "CC(=[OH+])Cc1ccc(F)cc1.O",
   "barrier": 90,
   "reaction_energy": -40,
   "error": 4,
   "type": "loss of water"
  }
 ]
}
{
 "reactant": "CC(O)([OH2+])Cc1ccco1",
 "reactions_kj_mol": [
  {
   "product": "CC(=[OH+])Cc1ccco1.O",
   "barrier": 104,
   "reaction_energy": -17,
   "error": 2,
   "type": "loss of water"
  }
 ]
}